Calculated reactions, lowest barriers found (electronic energies, gas phase; products apart; machine-learned potential)

reaction, barrier, reaction energy (kcal/mol)
C[Si](C)(C)[C@@H]1C[C@H]1Cl >> C=CC(Cl)[Si](C)(C)C  53.6 ± 2.1  -6.3 ± 0.6
C[Si](C)(C)[C@@H]1C[C@H]1Cl >> C[Si](C)(C)/C=C/CCl  54.7 ± 2.1  -6.9 ± 0.6
C[Si](C)(C)[C@@H]1C[C@H]1Cl >> C[Si](C)(C)C1=CC1.Cl  69.2 ± 0.6  37.2 ± 0.6
C[Si](C)(C)[C@@H]1C[C@H]1Cl >> C[Si](C)(C)C1C=C1.Cl  77.4 ± 0.6  46.7 ± 0.6
C[Si](C)(C)[C@@H]1C[C@H]1Cl >> C=[Si](C)C.ClC1CC1  91.5 ± 0.6  54.8 ± 0.6
C=C(N)ONCCCl >> CC(N)=O.N=CCCl  23.3 ± 0.6  -46.2 ± 0.6
C=C(N)ONCCCl >> CC(=[NH2+])O[N-]CCCl  41.9 ± 0.6  15.0 ± 0.6
C=C(N)ONCCCl >> C[C@@]1(N)ONC[C@@H]1Cl  61.3 ± 0.6  -18.6 ± 0.6
CC(=O)CC(N)OC(F)(F)F >> CC(=O)CC=N.OC(F)(F)F  25.3 ± 0.8  17.0 ± 0.8
CC(=O)CC(N)OC(F)(F)F >> C=C(C)O.N=COC(F)(F)F  52.3 ± 0.8  31.7 ± 0.8
CC(=O)CC(N)OC(F)(F)F >> C/C(O)=C/C(N)OC(F)(F)F  54.5 ± 0.8  6.1 ± 0.8
CC(=O)CC(N)OC(F)(F)F >> C=C(O)CC(N)OC(F)(F)F  71.7 ± 0.8  10.9 ± 0.8
CC(=O)CC(N)OC(F)(F)F >> CC(=O)CC(N)=O.FC(F)F  124.6 ± 0.8  -1.1 ± 0.8